Calculated relative energies of isomers, kcal/mol (electronic energies, gas phase; best shapes found; ±0.6 kcal/mol)

OCC1=C(O)CCB1 < C=C=C(O)CCBO < CCBC(=C=O)CO
0.0, 4.5, 12.2